Addition: 6 computed examples (electronic energies, gas phase; relative to separate molecules; machine-learned potential, ±0.8 kcal/mol)

(reaction energy, barrier; kcal/mol)
- C/C(O)=C\Br.C/C=C/CNS → CC[C@@H](CNS)[C@@H](Br)C(C)=O: -35.1, 26.9
- C/C=C(/O)PC.C/C=C\F → C/P=C(/O)[C@@H](C)[C@H](C)CF: -25.6, 37.8
- C=NC(=N)OC.O=C=C1CCO1 → CO/C(N)=N/CC1COC1=C=O: -30.1, 41.7
- B1N=C=CNO1.[BH2-]1[SH+]C12CO2 → [BH-]1=NC([S+]2[BH2-]C23CO3)C=[NH+]O1: -30.1, 8.6
- C=COC=O.COC(=O)CF → C=COC(O)O/C(=C/F)OC: 26.7, 47.8
- C/C(N)=C(\N)O.C=CC1(Br)CO1 → CC(=N)[C@@](N)(O)CC[C@@]1(Br)CO1: -32.6, 34.6